Computed reactions and their energies (electronic energies, gas phase; reactants and products apart; closed-shell steps only)

product, reaction energy (kcal/mol)

CC(Br)P(C)S.O=[S+]N(C#CCl)S[O-]
CC(Br)P(C)OSN(C#CCl)SOS	+2.5 ± 2.2

COC12ON1P2
COC(=O)N=P	-81.0 ± 0.5
COC(=P)N=O	-10.5 ± 2.0

C#C[C@@]1(C)C[C@]1(C)OC
C=C=C(C)CC(=C)OC	-10.1 ± 0.4
C#CC1(C)CC1=C.CO	+30.2 ± 0.4
C=C1[C@H]2[C@](C)(OC)[C@@]12C	+8.5 ± 0.4